Easiest reactions found, calculated (gas phase, no zero-point energy; products apart)

**C/C(S)=N/CO**

| product | reaction energy (eV) | barrier (eV) |
|---|---|---|
| C=NC(C)=S.O | +0.53 ± 0.02 | 0.99 ± 0.02 |
| CC(=S)/N=C/O.[H][H] | +0.82 ± 0.02 | 1.84 ± 0.02 |
| C=O.CC(=N)S | +0.73 ± 0.02 | 2.00 ± 0.02 |
| C=C(S)NCO | +0.33 ± 0.02 | 2.86 ± 0.02 |
| C.OCN=C=S | +0.17 ± 0.02 | 4.17 ± 0.02 |

---

**C[C@@]12C[C@@H]1[C@]2(N)F**

| product | reaction energy (eV) | barrier (eV) |
|---|---|---|
| C[C@]12C[C@H]1C2=N.F | +0.83 ± 0.02 | 1.69 ± 0.02 |
| C=C(C)/C=C(\N)F | -1.00 ± 0.02 | 2.01 ± 0.02 |
| C[C@H]1C[C@@H]1C(=N)F | -1.10 ± 0.02 | 2.46 ± 0.09 |
| CC1(C(=N)F)CC1 | -1.07 ± 0.02 | 2.53 ± 0.02 |

---

**C[C@@H](C=C=C=O)[C@@H](O)S**

| product | reaction energy (eV) | barrier (eV) |
|---|---|---|
| C[C@@H]1[C@@H](O)S[C@@H]1C=C=O | -0.78 ± 0.03 | 1.21 ± 0.09 |
| C/C=C/C=C=O.O=CS | -0.29 ± 0.03 | 1.25 ± 0.03 |
| C[C@H]1C=CC(=O)S[C@@H]1O | -1.92 ± 0.03 | 1.37 ± 0.03 |
| CC(C=S)C=C=C=O.O | +0.58 ± 0.03 | 1.75 ± 0.03 |
| CC(C=O)C=C=C=O.S | +0.54 ± 0.03 | 2.12 ± 0.03 |